Calculated reactions, lowest barriers found (electronic energies, gas phase; reactants and products apart; closed-shell steps only)

Reactant: O=C[C@@H]1O[C@]12CN2
Product: C=N.O=C=CC=O
Barrier: 1.72 ± 0.09 eV
Reaction energy: -1.00 ± 0.02 eV

Reactant: O=C[C@@H]1O[C@]12CN2
Product: N=C1COC=CO1
Barrier: 1.79 ± 0.02 eV
Reaction energy: -1.59 ± 0.02 eV

Reactant: O=C[C@@H]1O[C@]12CN2
Product: [CH2-]/[NH+]=C1/OC1C=O
Barrier: 2.03 ± 0.03 eV
Reaction energy: 1.24 ± 0.02 eV

Reactant: CO[SiH3].ClC=C(Cl)Cl
Product: COC(Cl)C([SiH3])(Cl)Cl
Barrier: 1.91 ± 0.03 eV
Reaction energy: 0.05 ± 0.02 eV

Reactant: CO[SiH3].ClC=C(Cl)Cl
Product: CO[SiH2]C(Cl)(Cl)CCl
Barrier: 2.02 ± 0.02 eV
Reaction energy: -1.56 ± 0.02 eV

Reactant: CO[SiH3].ClC=C(Cl)Cl
Product: COC=C(Cl)Cl.[SiH3]Cl
Barrier: 2.30 ± 0.03 eV
Reaction energy: -0.10 ± 0.02 eV

Reactant: CO[SiH3].ClC=C(Cl)Cl
Product: CO[SiH2]C(Cl)C(Cl)Cl
Barrier: 2.37 ± 0.02 eV
Reaction energy: -1.51 ± 0.02 eV

Reactant: CO[SiH3].ClC=C(Cl)Cl
Product: CO[SiH2]C(Cl)=C(Cl)Cl.[H][H]
Barrier: 2.78 ± 0.02 eV
Reaction energy: 0.01 ± 0.02 eV

Reactant: CC[C@@H](C)[C@]1(C)C=C(C)C1
Product: C=C(C)/C=C(/C)C(C)CC
Barrier: 1.79 ± 0.02 eV
Reaction energy: -0.19 ± 0.02 eV

Reactant: C=C(C)CC(N)CCN
Product: C=C(C)C.N=CCCN
Barrier: 2.26 ± 0.03 eV
Reaction energy: 0.66 ± 0.03 eV

Reactant: C=C(C)CC(N)CCN
Product: C=C(C)/C=C/CCN.N
Barrier: 2.89 ± 0.03 eV
Reaction energy: 0.44 ± 0.03 eV

Reactant: C=C(C)CC(N)CCN
Product: C=C(C)C/C=C/CN.N
Barrier: 3.02 ± 0.03 eV
Reaction energy: 0.65 ± 0.03 eV

Reactant: C=C(C)CC(N)CCN
Product: C=C(C)CC=N.CCN
Barrier: 4.45 ± 0.03 eV
Reaction energy: 0.77 ± 0.03 eV

Reactant: C=C(C)CC(N)CCN
Product: C[C@@H]1C[C@H](CN)[C@@H](N)C1
Barrier: 4.75 ± 0.03 eV
Reaction energy: -0.67 ± 0.03 eV

Reactant: FC1C=CC1=S.OCC#CCl
Product: OCC1=C(Cl)[C@@H]2C=C(S1)[C@@H]2F
Barrier: 1.12 ± 0.03 eV
Reaction energy: -0.94 ± 0.03 eV

Reactant: FC1C=CC1=S.OCC#CCl
Product: OC=C=C(Cl)[C@@]1(S)C=C[C@@H]1F
Barrier: 1.14 ± 0.03 eV
Reaction energy: -1.24 ± 0.03 eV

Reactant: FC1C=CC1=S.OCC#CCl
Product: OCC1=C(Cl)[C@@H]2C=C(S1)[C@H]2F
Barrier: 1.22 ± 0.03 eV
Reaction energy: -0.82 ± 0.03 eV

Reactant: FC1C=CC1=S.OCC#CCl
Product: OC/C=C(\Cl)C1C=C(F)C1=S
Barrier: 1.61 ± 0.03 eV
Reaction energy: -2.10 ± 0.03 eV

Reactant: C=CC(N)SC(C)=O
Product: C=CC=N.CC(O)=S
Barrier: 0.89 ± 0.03 eV
Reaction energy: 0.87 ± 0.02 eV

Reactant: C=CC(N)SC(C)=O
Product: CC(=S)OC/C=C/N
Barrier: 1.35 ± 0.02 eV
Reaction energy: 0.35 ± 0.02 eV

Reactant: C=CC(N)SC(C)=O
Product: CC(=S)OC/C=C\N
Barrier: 1.50 ± 0.02 eV
Reaction energy: 0.29 ± 0.02 eV

Reactant: C=CC(N)SC(C)=O
Product: C=C1O[C@@H](C)[C@@H](N)S1
Barrier: 2.57 ± 0.02 eV
Reaction energy: 0.14 ± 0.02 eV

Reactant: C=CC(N)SC(C)=O
Product: CC(=O)CCC(N)=S
Barrier: 2.81 ± 0.02 eV
Reaction energy: -0.80 ± 0.02 eV

Reactant: C[C@@](Cl)(O[C@@H](N)F)[C@@H]1CN1
Product: C[C@@](Cl)(OC=N)[C@@H]1CN1.F
Barrier: 1.80 ± 0.03 eV
Reaction energy: 0.62 ± 0.03 eV

Reactant: C[C@@](Cl)(O[C@@H](N)F)[C@@H]1CN1
Product: [CH2-]/[NH+]=C/[C@](C)(Cl)O[C@@H](N)F
Barrier: 2.05 ± 0.03 eV
Reaction energy: 0.85 ± 0.03 eV

Reactant: C[C@@](Cl)(O[C@@H](N)F)[C@@H]1CN1
Product: C/N=C/[C@](C)(Cl)O[C@@H](N)F
Barrier: 2.93 ± 0.03 eV
Reaction energy: -0.42 ± 0.03 eV

Reactant: CC1CC(=N)OCO1
Product: CC1C=C(N)OCO1
Barrier: 2.89 ± 0.02 eV
Reaction energy: 0.27 ± 0.02 eV

Reactant: CC1CC(=N)OCO1
Product: C=CCC(=N)OCO
Barrier: 3.19 ± 0.02 eV
Reaction energy: 0.53 ± 0.03 eV

Reactant: CC1CC(=N)OCO1
Product: CC(C=C=N)OCO
Barrier: 3.80 ± 0.02 eV
Reaction energy: 1.23 ± 0.02 eV

Reactant: CC1CC(=N)OCO1
Product: CCCC(=N)OC=O
Barrier: 4.05 ± 0.09 eV
Reaction energy: -0.29 ± 0.02 eV

Reactant: CC1CC(=N)OCO1
Product: CC(C)OCOC#N
Barrier: 4.50 ± 0.02 eV
Reaction energy: 0.86 ± 0.02 eV